Dissociation: 12 computed examples (gas phase, electronic energies; products in contact)

(reaction energy, barrier; kcal/mol)
C=CC([O-])(F)C=C → C=CC(=O)C=C.[F-]: -8 ± 1, 4 ± 1
C=CC([O-])(C#N)C=C → C=CC(=O)C=C.[C-]#N: 2 ± 1, 6 ± 1
C=CC([O-])(C=C)CC(C)=O → C=C(C)[O-].C=CC(=O)C=C: 2 ± 1, 6 ± 1
CC(C)(C)CS(=O)(Cl)=[O+]CO → C=[OH+].CC(C)(C)CS(=O)(=O)Cl: -1 ± 1, 11 ± 1
N#C[CH-]C(F)F → N#C/C=C/F.[F-]: 6 ± 1, 14 ± 1
N#C/C(F)=C/SC(N)Br → N#C/C(F)=C/SC=[NH2+].[Br-]: 11 ± 1, 24 ± 1
BCSN(C)NC(=C)N → BC/[S+]=N/C.C=C([NH-])N: 32 ± 2, 32 ± 2
NNNN1CCC1=O → N=[N+]1CCC1=O.[NH-]N: 28 ± 1, 39 ± 2
C=CC(C)([O-])C=C → C=CC(C)=O.[CH-]=C: 32 ± 1, 41 ± 1
N#C[CH-]CC(=O)O → C=CC#N.O=[C-]O: 39 ± 1, 45 ± 1
CC(C)(C)[CH-]C#N → CC(C)=CC#N.[CH3-]: 43 ± 1, 49 ± 1
CC[CH-]C#N → C=CC#N.[CH3-]: 45 ± 1, 51 ± 1